Calculated reaction energies (gas phase, no zero-point energy; reactants and products apart; closed-shell steps only; machine-learned potential, ±0.6 kcal/mol)

F/[C:3](Cl)=[C:4](\S)Cl.OCC[S:1][F:2]>>OCC[S:1][C@@:3](F)(Cl)[C@@:4](S)(Cl)[F:2]
broken S1–F2; formed S1–C3, F2–C4
reaction energy -33.0 kcal/mol

F/[C:2](Cl)=[C:3](\S)Cl.FSCC[OH:1]>>FSCC[O:1][C@:2](F)(Cl)[C@H:3](S)Cl
broken O1–H4; formed O1–C2, H4–C3
reaction energy -27.5 kcal/mol

F/[C:2](Cl)=[C:3](\S)Cl.FSCC[OH:1]>>FSCC[O:1][C@:3](S)(Cl)[C@H:2](F)Cl
broken O1–H4; formed O1–C3, H4–C2
reaction energy -21.0 kcal/mol

* * *

O=C(CO)N=[NH:1].O=C(Cl)[CH2:2]F>>O=C(Cl)[CH:2](F)[NH2+:1]/N=C(\[O-])CO
broken C2–H3; formed N1–C2, N1–H3
reaction energy -14.2 kcal/mol

FC[C:3](Cl)=[O:2].O=C(CO)N=[NH:1]>>O=C(CO)/N=[N:1]/[C:3](Cl)(CF)[OH:2]
broken N1–H4; formed N1–C3, H4–O2
reaction energy -11.9 kcal/mol

F[CH2:4]C(Cl)=[O:3].N=N[C:1](CO)=[O:2]>>N=N[C:1](CO)([OH:2])[O:3]/C(Cl)=[CH:4]\F
broken C4–H5; formed C1–O3, O2–H5
reaction energy +11.7 kcal/mol

* * *

C=C(C)[C@H](C)[C@H:1]([NH2:2])[O:3]C>>C=C(C)C(C)[CH:1]=[NH:2].C[OH:3]
broken C1–O3, N2–H4; formed O3–H4
reaction energy +16.5 kcal/mol

C=C(C)[C@H:1](C)[C@@H:2](OC)[NH2:3]>>C=C(C)[CH2:1]C.CO[CH:2]=[NH:3]
broken C1–C2, N3–H4; formed C1–H4
reaction energy +10.6 kcal/mol

* * *

CC[C@@H]([SiH3])[C@:1](C)([NH2:2])[OH:3]>>CCC([SiH3])[C:1](C)=[O:3].[NH3:2]
broken C1–N2, O3–H4; formed N2–H4
reaction energy +4.0 kcal/mol

CC[C@@H]([SiH3])[C@:1](C)([NH2:2])[OH:3]>>CCC([SiH3])[C:1](C)=[NH:2].[OH2:3]
broken C1–O3, N2–H4; formed O3–H4
reaction energy +10.4 kcal/mol

CC[C@H:1]([SiH3])[C@@:2](C)(N)[OH:3]>>CC[CH2:1][SiH3].C[C:2](N)=[O:3]
broken C1–C2, O3–H4; formed C1–H4
reaction energy -3.5 kcal/mol

CC[C@H]([SiH3])[C@:1](N)([CH3:2])[OH:3]>>CCC([SiH3])[C:1](N)=[O:3].[CH4:2]
broken C1–C2, O3–H4; formed C2–H4
reaction energy -7.1 kcal/mol

CC[C@H:1]([SiH3])[C@:2](C)(O)[NH2:3]>>CC[CH2:1][SiH3].C[C:2](O)=[NH:3]
broken C1–C2, N3–H4; formed C1–H4
reaction energy +7.1 kcal/mol

CC[C@H]([SiH3])[C@@:1](O)([CH3:2])[NH2:3]>>CCC([SiH3])[C:1](O)=[NH:3].[CH4:2]
broken C1–C2, N3–H4; formed C2–H4
reaction energy +4.8 kcal/mol